Loss of methanethiol, calculated reaction energy and barrier (electronic energies, gas phase; products apart; closed-shell steps only)

(reaction energy, barrier; kJ/mol)
CSC(C)N(C)CO → C=CN(C)CO.CS: 78 ± 2, 295 ± 9
CSC(C)OCCO → C=COCCO.CS: 99 ± 2, 244 ± 2
CSC(N)=C=CCCl → CS.N=C=C=CCCl: 124 ± 2, 268 ± 9
CSC(C)(Br)CCN → C=C(Br)CCN.CS: 105 ± 2, 303 ± 9
C=CC(C)(NCNCO)SC → C=C/C(C)=N/CNCO.CS: 59 ± 3, 161 ± 3
CSC(C)(Br)CCN → C/C(Br)=C/CN.CS: 96 ± 2, 303 ± 9